Loss of ketene, calculated barrier and reaction energy (gas phase, electronic energies; products apart; closed-shell steps only; ±0.5 kcal/mol)

(barrier, reaction energy; kcal/mol)
- C=C(O)SC(=C)F → C=C=O.CC(F)=S: 28.7, 1.9
- C=C(O)CC#CC(C)OC → C=C=CC(C)OC.C=C=O: 48.7, 16.1
- C=C(O)SC(=C)F → C=C(F)S.C=C=O: 52.0, 14.3
- C=C(OC)OCC=O → C=C=O.COC(C)=O: 56.8, -19.1
- C=C(O)C(C#N)CF → C=C=O.N=C=CCF: 57.0, 39.1
- CC(=O)C(=O)C#CO → C=C=O.O=C=C=CO: 61.0, 10.0
- CC(=O)OC1=CCSC1 → C=C=O.O=C1CCSC1: 61.2, 24.2
- CO/C=C(\C)OC(C)=O → C=C=O.COCC(C)=O: 65.0, 25.2
- CC(=O)CC#CSO → C=C=CSO.C=C=O: 68.6, 28.1
- CC(=O)OC1=CCSC1 → C=C=O.OC1=CCSC1: 70.3, 34.3
- CO/C=C(\C)OC(C)=O → C=C=O.CO/C=C(\C)O: 73.3, 36.6
- B1OC=CO1 → B=O.C=C=O: 102.3, 40.8